Calculated relative energies of isomers, kcal/mol (gas phase, no zero-point energy; best shapes found; from a machine-learned potential)

| isomer | energy |
|---|---|
| C=CNC(=O)NC(=O)OC | 0.0 |
| C=CN/C(O)=N\C(=O)OC | 15.5 ± 0.7 |
| C=C/N=C(/O)NC(=O)OC | 22.3 ± 0.7 |
| C=CNC(=O)/N=C(/O)OC | 23.5 ± 0.7 |

---

| isomer | energy |
|---|---|
| C#CCNC(=O)NF | 0.0 |
| C#CCN/C(O)=N\F | 8.3 ± 0.6 |
| C=C1CN1C(=O)NF | 13.8 ± 0.6 |
| C=C=COC(=N)NF | 21.3 ± 0.6 |
| C#CC[NH2+]/C([O-])=N/F | 25.9 ± 0.6 |

---

| isomer | energy |
|---|---|
| O=C(NF)NC(F)(F)F | 0.0 |
| O/C(=N/F)NC(F)(F)F | 6.9 ± 0.6 |
| O/C(=N/C(F)(F)F)NF | 13.1 ± 0.6 |

---

| isomer | energy |
|---|---|
| O=c1n[nH+]c(O)c([S-])p1F | 0.0 |
| OC12NN=C(O1)P(F)C2=S | 36.4 ± 0.7 |
| OC12N=NC(=P(F)=C1S)O2 | 65.0 ± 2.1 |

---

| isomer | energy |
|---|---|
| C#CCNC(=O)NB(O)O | 0.0 |
| C=C1CN1C(=O)NB(O)O | 9.4 ± 0.7 |
| C=C=COC(=N)NB(O)O | 20.0 ± 0.7 |
| C#CCN/C(O)=N\B(O)O | 24.3 ± 0.7 |
| C#CC/N=C(\[O-])[NH2+]B(O)O | 41.1 ± 0.7 |

---

| isomer | energy |
|---|---|
| N#CNC(=O)Nc1ccc(C(F)(F)F)cc1 | 0.0 |
| N=C=NC(=O)Nc1ccc(C(F)(F)F)cc1 | 4.5 ± 1.1 |
| N#C/N=C(\[O-])[NH2+]c1ccc(C(F)(F)F)cc1 | 29.1 ± 1.1 |

---

| isomer | energy |
|---|---|
| C[C@@H]1C[C@H](CN)/C(=C/S)[C@H]1O | 0.0 |
| C[C@@H]1C[C@H](CN)[C@H](C=S)[C@H]1O | 1.0 ± 0.8 |
| CCCC(CN)/C(C=O)=C/S | 6.5 ± 0.8 |
| C[C@@H]1C[C@H](CN)[C@@]2(CS)O[C@@H]12 | 8.6 ± 0.8 |

---

| isomer | energy |
|---|---|
| N#Cc1ccc(NC(=O)NF)cc1 | 0.0 |
| N#Cc1ccc(/N=C(/O)NF)cc1 | 12.7 ± 0.9 |
| N#Cc1ccc([NH2+]/C([O-])=N/F)cc1 | 26.9 ± 0.9 |
| N#CC1=CC/C(=N/C(=O)NF)C=C1 | 30.2 ± 0.9 |
| N#CC1=CC/C(=[NH+]\C([O-])=N\F)C=C1 | 45.0 ± 0.9 |
| N#CC1=CC/C(=[NH+]/C([O-])=N/F)C=C1 | 49.6 ± 0.9 |

---

| isomer | energy |
|---|---|
| CCN1C=CCNC1F | 0.0 |
| CC/N=C/CC/N=C/F | 10.2 ± 0.6 |
| CC/N=C/CC/N=C\F | 10.8 ± 0.6 |
| CCN/C=C\C/N=C/F | 16.3 ± 0.6 |
| C=CN(CC)C(F)N=C | 19.1 ± 0.6 |

---

| isomer | energy |
|---|---|
| CS(=O)NC(=O)NCO | 0.0 |
| CS(=O)/N=C(/O)NCO | 8.7 ± 0.6 |
| CS(=O)N/C(O)=N\CO | 21.0 ± 0.6 |
| C[S+](O)N/C([O-])=N/CO | 39.1 ± 0.6 |